Calculated reactions, lowest barriers found (gas phase, electronic energies; reactants and products apart; closed-shell steps only)

Reactions of Br.COCOCc1ccc(F)cc1
  COCOC[C@H]1C=CC(F)=C[C@@H]1Br   barrier 43.0 ± 0.9 kcal/mol   ΔE 14.7 ± 0.9 kcal/mol  (addition)
  COCOCC1=CC=C(F)C(Br)C1   barrier 47.0 ± 0.9 kcal/mol   ΔE 14.1 ± 0.9 kcal/mol  (addition)

Reactions of COCOCB(O)O.OO
  COCOC.OOB(O)O   barrier 42.5 ± 0.7 kcal/mol   ΔE -24.6 ± 0.7 kcal/mol
  COO.OCOCB(O)O   barrier 72.3 ± 0.7 kcal/mol   ΔE -4.0 ± 0.7 kcal/mol

Reactions of COCOCc1ccco1.c1ccoc1
  COCOC[C@]12OC=C[C@H]1[C@H]1C=C[C@@H]2O1   barrier 29.8 ± 0.6 kcal/mol   ΔE 0.7 ± 0.6 kcal/mol  ([4+2] cycloaddition)

Reactions of CSC(=O)CC=N
  C#N.C=C(O)SC   barrier 44.4 ± 0.5 kcal/mol   ΔE 28.9 ± 0.5 kcal/mol  (loss of hydrogen cyanide)
  CS/C(O)=C\C=N   barrier 65.2 ± 0.5 kcal/mol   ΔE 15.1 ± 0.5 kcal/mol  ([1,3] hydrogen shift)
  COC(=S)CC=N   barrier 66.2 ± 0.5 kcal/mol   ΔE 14.1 ± 0.5 kcal/mol  ([1,3] shift of a group)
  CS/C(O)=C/C=N   barrier 66.8 ± 0.5 kcal/mol   ΔE 14.7 ± 0.5 kcal/mol  ([1,3] hydrogen shift)
  CS.O=C1CC=N1   barrier 78.1 ± 0.5 kcal/mol   ΔE 35.7 ± 0.5 kcal/mol  (loss of methanethiol)
  CSC(=O)/C=C/N   barrier 86.6 ± 0.5 kcal/mol   ΔE -5.4 ± 0.5 kcal/mol  ([1,3] hydrogen shift)
  C#N.CSC(C)=O   barrier 94.4 ± 0.6 kcal/mol   ΔE 7.0 ± 0.5 kcal/mol  (loss of hydrogen cyanide)

Reactions of O=CC(/C=C\c1cccs1)c1ccc(Cl)cc1
  O=C/C(=C\C=C1/CC=CS1)c1ccc(Cl)cc1   barrier 39.4 ± 1.2 kcal/mol   ΔE 10.5 ± 1.2 kcal/mol  ([1,5] hydrogen shift)

Reactions of C=C=C[C@H](CSC)[C@H](C)N
  C=C/C=C/CSC.CC=N   barrier 47.3 ± 0.7 kcal/mol   ΔE 2.9 ± 0.7 kcal/mol
  C.C=C=CC(C=N)CSC   barrier 88.1 ± 2.1 kcal/mol   ΔE 16.1 ± 0.7 kcal/mol  (loss of methane)
  C=C=CCCSC.CC=N   barrier 100.8 ± 0.7 kcal/mol   ΔE 19.2 ± 0.7 kcal/mol
  C=C[C@@H]1N[C@@H](C)[C@H]1CSC   barrier 102.1 ± 0.7 kcal/mol   ΔE -3.6 ± 0.7 kcal/mol

Reactions of C[C@H](S)O[C@@]1(C)CO1
  C[C@H](S)O[C@H](C)C=O   barrier 40.3 ± 0.6 kcal/mol   ΔE -15.2 ± 0.6 kcal/mol
  CC1(O)CO1.CC=S   barrier 43.3 ± 0.6 kcal/mol   ΔE 15.0 ± 0.6 kcal/mol
  C=C(CO)OC(C)S   barrier 53.6 ± 0.6 kcal/mol   ΔE -4.8 ± 0.6 kcal/mol
  C[CH-][SH+]OCC(C)=O   barrier 55.2 ± 0.6 kcal/mol   ΔE 28.4 ± 0.6 kcal/mol
  C=COC1(C)CO1.S   barrier 58.9 ± 0.6 kcal/mol   ΔE 22.6 ± 0.6 kcal/mol  (loss of hydrogen sulfide)
  C=CS.CC1(O)CO1   barrier 64.5 ± 0.6 kcal/mol   ΔE 17.7 ± 0.6 kcal/mol
  C.CC1(OC=S)CO1   barrier 90.6 ± 2.1 kcal/mol   ΔE 13.5 ± 0.6 kcal/mol  (loss of methane)

Reactions of COCOCCCl.O
  COCO.OCCCl   barrier 74.0 ± 0.6 kcal/mol   ΔE 2.2 ± 0.6 kcal/mol

Reactions of NC[C@H](N)[C@@](N)(O)CN
  N.NCC(=O)C(N)CN   barrier 35.0 ± 0.6 kcal/mol   ΔE 9.2 ± 0.6 kcal/mol  (loss of ammonia)
  N=C(CN)C(N)CN.O   barrier 53.0 ± 0.6 kcal/mol   ΔE 13.6 ± 0.6 kcal/mol  (loss of water)
  N[CH-][C@]([NH3+])(O)[C@@H](N)CN   barrier 70.8 ± 0.6 kcal/mol   ΔE 55.9 ± 0.6 kcal/mol  ([1,3] hydrogen shift)

Reactions of N=CC=C=C=S.[SiH3]CC1CC1
  S=C=C/C=C\N[SiH2]CC1CC1   barrier 25.6 ± 2.1 kcal/mol   ΔE -54.4 ± 0.8 kcal/mol  (addition)
  N=CC(C#CS)[SiH2]CC1CC1   barrier 43.1 ± 0.8 kcal/mol   ΔE -27.8 ± 0.8 kcal/mol  (addition)

Reactions of COCOCC1CCC1.[SiH4]
  COCC1CCC1.CO[SiH3]   barrier 61.9 ± 0.7 kcal/mol   ΔE -31.4 ± 0.7 kcal/mol
  COC.[SiH3]OCC1CCC1   barrier 63.6 ± 0.7 kcal/mol   ΔE -31.6 ± 0.7 kcal/mol
  CC1CCC1.COCO[SiH3]   barrier 70.2 ± 0.7 kcal/mol   ΔE -39.9 ± 0.7 kcal/mol

Reactions of CP(C)/C=C/CC=O
  CP(C)C1CC=CO1   barrier 60.4 ± 0.6 kcal/mol   ΔE -0.9 ± 0.6 kcal/mol
  CP(C)/C=C/C=C/O   barrier 64.8 ± 0.6 kcal/mol   ΔE 2.2 ± 0.6 kcal/mol  ([1,3] hydrogen shift)
  C#CP(C)C.C=CO   barrier 65.7 ± 0.6 kcal/mol   ΔE 41.2 ± 0.6 kcal/mol
  CP(C)C/C=C/C=O   barrier 79.2 ± 0.6 kcal/mol   ΔE -5.0 ± 0.6 kcal/mol  ([1,3] hydrogen shift)